Lowest calculated barriers found (gas phase, no zero-point energy; reactants and products apart; from a machine-learned potential)

Start: C=C=C=O.C=NNC=C=O
- C=CC(=O)C(=O)/C=N\N=C: activation energy 24 ± 1 kcal/mol   reaction energy -53 ± 1 kcal/mol
- C=NN(C=C=O)CC=C=O: activation energy 25 ± 1 kcal/mol   reaction energy -38 ± 1 kcal/mol
- C=NNC#COCC=C=O: activation energy 33 ± 1 kcal/mol   reaction energy -4 ± 1 kcal/mol
- C=[N+]1CC(=C=O)C([O-])=CN1: activation energy 39 ± 1 kcal/mol   reaction energy -23 ± 2 kcal/mol


Start: C=C(CC)C(Cl)CC
- C=C(/C=C/C)CC.Cl: activation energy 51 ± 1 kcal/mol   reaction energy 15 ± 1 kcal/mol
- C=C.CC/C(C)=C/Cl: activation energy 62 ± 1 kcal/mol   reaction energy 27 ± 1 kcal/mol
- C=C(CC)C(C)CCl: activation energy 75 ± 1 kcal/mol   reaction energy 2 ± 1 kcal/mol


Start: CC1=NC=C=CPC1OC#N
- CC1=NC=C=CP=C1.N=C=O: activation energy 17 ± 1 kcal/mol   reaction energy -22 ± 1 kcal/mol
- C[C@@]12N=CC1=CP[C@@H]2OC#N: activation energy 31 ± 1 kcal/mol   reaction energy -8 ± 1 kcal/mol
- CC1=NC=C=CPC1N=C=O: activation energy 34 ± 1 kcal/mol   reaction energy -28 ± 1 kcal/mol
- CC(=C/OC#N)/N=C/C1=[PH]=C1: activation energy 54 ± 1 kcal/mol   reaction energy 7 ± 1 kcal/mol


Start: C[SiH2]COC#N
- C=[SiH]C.N=C=O: activation energy 44 ± 1 kcal/mol   reaction energy 5 ± 1 kcal/mol
- C[SiH](C)OC#N: activation energy 54 ± 1 kcal/mol   reaction energy -52 ± 1 kcal/mol
- C[SiH2]/N=C1\CO1: activation energy 55 ± 1 kcal/mol   reaction energy -3 ± 1 kcal/mol
- CC[SiH2]OC#N: activation energy 59 ± 1 kcal/mol   reaction energy -36 ± 1 kcal/mol
- N=C1C[SiH2]CO1: activation energy 82 ± 1 kcal/mol   reaction energy -14 ± 1 kcal/mol